[R]CC(=O)NCC(=C)C (loss of ethanol): calculated barriers against R (gas phase, electronic energies; products apart; closed-shell steps only; lowest routes found; machine-learned potential, ±0.03 eV)

R = hydroxymethyl: C=C(C)CNC(=O)CCO → C=C(C)CN=C=O.CCO

| R | barrier relative to R = H (eV) | reaction energy (eV) |
|---|---|---|
| H | 0.00 | 0.71 |
| 2-furyl | 0.01 | 0.80 |
| methyl | 0.01 | 0.81 |
| aminomethyl | 0.06 | 0.88 |
| hydroxymethyl | 0.15 | 0.94 |
(R = H: 3.74 eV)